Easiest reactions found, calculated (electronic energies, gas phase; products apart; from a machine-learned potential, ±0.03 eV)

NN[C@@H]1C=N[C@@]12CCS2
* NN/C=C/N=C1/CCS1, reaction energy -0.79 eV, Ea = 1.23 eV  (ring opening)
* NN/C=C\N=C1/CCS1, reaction energy -0.69 eV, Ea = 1.55 eV  (ring opening)
* C=C.NNC1C=NC1=S, reaction energy 1.08 eV, Ea = 2.67 eV  (retro-[2+2] cycloaddition)
* N=CC(NN)C1=CCS1, reaction energy -0.21 eV, Ea = 3.21 eV
N=C1CCCCC1CS
* N[C@@]12CCCC[C@@H]1CS2, reaction energy 0.08 eV, Ea = 1.39 eV
* C=C1CCCCC1=N.S, reaction energy 0.91 eV, Ea = 3.14 eV  (loss of hydrogen sulfide)
* C=CCC(CS)C(=C)N, reaction energy 1.22 eV, Ea = 3.20 eV
* NC1=C(CS)CCCC1, reaction energy 0.08 eV, Ea = 3.27 eV  ([1,3] hydrogen shift)
* C=S.N=C1CCCCC1, reaction energy 1.27 eV, Ea = 3.78 eV
* N=C1CCCCCC1S, reaction energy 0.25 eV, Ea = 4.22 eV
* N=C1CCCCC(S)C1, reaction energy 0.22 eV, Ea = 4.27 eV